Lowest calculated barriers found (electronic energies, gas phase; closed-shell steps only; from a machine-learned potential, ±0.8 kcal/mol)

reaction, reaction energy, barrier (kcal/mol)
C=CC[C@H](N)[C@@H](C)N(C)CS>>C[C@@H]1[C@@H](N)CCCCN1CS,-17.5,102.4